Isomers, calculated energies in kcal/mol (electronic energies, gas phase; best shapes found; ±0.4 kcal/mol)

C/C=C\N=C\C1=CC1 < CC=C=NCC1=CC1 < CC#CN1CC12CC2 < C/C=C\N1CC12C=C2
0.0, 14.0, 20.1, 29.1

CNC(O)=S < NCC(=O)S < NCC(O)=S < OC1(S)CN1 < [CH2-]/[NH+]=C(\O)S < [CH2-]/[NH+]=C(/O)S
0.0, 8.9, 11.1, 38.4, 60.0, 60.6

C=C1CBN1C < B/C=N\C(=C)C < BCC(=C)N=C < BCC1=NCC1 < BC1C/C1=N/C
0.0, 33.2, 37.8, 39.0, 50.1

CC=C=C(F)C=O < C[C@H]1C(=C=O)[C@@H]1F < C/C=C1/C(=O)C1F < C[C@H]1OC2=C1[C@@H]2F
0.0, 2.8, 18.7, 76.1